Lowest calculated barriers found (electronic energies, gas phase; products apart; closed-shell steps only)

Start: CP(C)C1=CCOC1=N
→ CP(C)C(=C=N)CC=O: reaction energy 23.0 ± 0.6 kcal/mol, Ea = 60.3 ± 0.7 kcal/mol
→ C=CC1(P(C)C)NC1=O: reaction energy 34.0 ± 0.6 kcal/mol, Ea = 63.2 ± 2.1 kcal/mol  ([3,3] sigmatropic shift)
→ CP(C)/C(C#N)=C/CO: reaction energy 7.8 ± 0.6 kcal/mol, Ea = 70.4 ± 0.6 kcal/mol
→ CP(C)C(=C=N)/C=C\O: reaction energy 25.4 ± 0.6 kcal/mol, Ea = 91.9 ± 0.7 kcal/mol
→ CP(C)/C=C/COC#N: reaction energy 27.0 ± 0.6 kcal/mol, Ea = 105.7 ± 0.6 kcal/mol

Start: CC1=C(SC(=O)F)CC1C
→ C=C(SC(=O)F)/C(C)=C/C: reaction energy -3.4 ± 0.7 kcal/mol, Ea = 34.5 ± 0.7 kcal/mol  (ring opening)
→ C[C@H]1CC(=S)[C@]1(C)C(=O)F: reaction energy -3.1 ± 0.7 kcal/mol, Ea = 56.5 ± 0.7 kcal/mol  ([1,3] shift of a group)
→ C=C1C(=S)CC1C.O=CF: reaction energy 25.6 ± 0.7 kcal/mol, Ea = 59.3 ± 0.7 kcal/mol
→ CC1=C(C)[C-](/[S+]=C(\O)F)C1: reaction energy 66.4 ± 0.8 kcal/mol, Ea = 70.5 ± 0.8 kcal/mol  ([1,6] hydrogen shift)

Start: N[C@H]1C=C2CO[C@@H]2CC1
→ C1=CC2=C(CC1)OC2.N: reaction energy 15.8 ± 0.6 kcal/mol, Ea = 62.6 ± 0.6 kcal/mol  (loss of ammonia)
→ NC1C=C(CO)C=CC1: reaction energy -18.3 ± 0.6 kcal/mol, Ea = 65.9 ± 0.6 kcal/mol
→ C1O[C@@H]2CC[C@H]3N[C@H]3[C@H]12: reaction energy 1.1 ± 0.6 kcal/mol, Ea = 79.6 ± 0.6 kcal/mol

Start: O=C1NOC1=C=S
→ N=C([O-])C(=O)C#[S+]: reaction energy 4.2 ± 2.1 kcal/mol, Ea = 23.2 ± 2.1 kcal/mol  (ring opening)
→ OC1=NOC1=C=S: reaction energy 10.0 ± 0.5 kcal/mol, Ea = 68.8 ± 0.5 kcal/mol  ([1,3] hydrogen shift)

Start: CCCO/C(=C\F)OC
→ C=CC.COC(=O)CF: reaction energy -14.4 ± 0.6 kcal/mol, Ea = 41.5 ± 0.7 kcal/mol  (loss of propene)

Start: CC1PSC[NH+]1[B-]1(C=N)COC1
→ C=N.CC1PSCN1B1COC1: reaction energy 4.1 ± 0.8 kcal/mol, Ea = 57.8 ± 0.8 kcal/mol